Lowest calculated barriers found (gas phase, electronic energies; relative to separate molecules; from a machine-learned potential, ±3 kJ/mol)

# C#CCCC(=O)O.NN
* C#CCCC(O)(O)NN, barrier 130 kJ/mol, reaction energy -10 kJ/mol  (addition)
* [CH-]=C(CCC(=O)O)[NH2+]N, barrier 143 kJ/mol, reaction energy 107 kJ/mol  (addition)
* C=C(CCC(=O)O)NN, barrier 284 kJ/mol, reaction energy -169 kJ/mol  (addition)